Calculated reactions (electronic energies, gas phase; machine-learned potential)

reaction, barrier (kcal/mol)
CP(F)C1=C(N)C1>>C/P=C1/CC1=N.F,47 ± 1
CP(F)C1=C(N)C1>>C/P=C1\CC1=N.F,52 ± 1
CP(F)C1=C(N)C1>>C.N=C1C/C1=P\F,68 ± 1
CP(F)C1=C(N)C1>>C=C(C=N)P(C)F,73 ± 1
CP(F)C1=C(N)C1>>CC(=C=N)P(C)F,74 ± 1
CP(F)C1=C(N)C1>>C.NC1=CC/1=P\F,74 ± 2
CP(F)C1=C(N)C1>>CP(F)[C@]12C[C@H]1N2,77 ± 1
CC(=O)[NH2+]CC1=CCC1>>C=CC(=C)C[NH2+]C(C)=O,36 ± 1
CC(=O)[NH2+]CC1=CCC1>>C/C(O)=[NH+]\CC1=CCC1,40 ± 1
CC(=O)[NH2+]CC1=CCC1>>C=C1[NH2+]C[C@H]2CC[C@@H]2O1,55 ± 1
CC(=O)[NH2+]CC1=CCC1>>C=C(O)[NH2+]CC1=CCC1,79 ± 1
C[C@]1(O)N[C@@]1(N)O>>CC(N)(O)C(N)=O,21 ± 1
C[C@]1(O)N[C@@]1(N)O>>CC(=N)C(N)=O.O,22 ± 1
C[C@]1(O)N[C@@]1(N)O>>CC(=O)C(=N)N.O,36 ± 1
C[C@]1(O)N[C@@]1(N)O>>CC(=O)C(N)(N)O,37 ± 1
C[C@]1(O)N[C@@]1(N)O>>C[C@]1(O)N[C@@]1([NH3+])[O-],39 ± 1
C[C@]1(O)N[C@@]1(N)O>>CC1(O)N=C1N.O,60 ± 1
CCC1=CCN(C)C1=O>>CCC1=C([O-])[N+](C)=CC1,51 ± 1
CCC1=CCN(C)C1=O>>CCC1=C([O-])[NH+](C)C=C1,69 ± 1
CCC1=CCN(C)C1=O>>C=[N+]1CCC(CC)=C1[O-],81 ± 1